Computed reactant, transition state and product (gas phase, electronic energies; ±0.6 kcal/mol)

CC1(F)CCNN1S → CC1(F)CC[NH2+]N1[S-] ([1,3] hydrogen shift)

Start (Å)
C -1.69 0.13 1.08
C -0.50 0.27 0.18
F -0.72 1.42 -0.62
C 0.86 0.46 0.82
C 1.77 0.15 -0.36
N 1.12 -0.97 -1.05
N -0.29 -0.88 -0.67
S -1.39 -1.14 -1.92
H -1.82 1.04 1.66
H -1.54 -0.72 1.75
H -2.58 -0.04 0.49
H 0.99 -0.26 1.63
H 0.96 1.47 1.22
H 2.78 -0.14 -0.07
H 1.83 1.01 -1.02
H 1.44 -1.83 -0.63
H -1.18 -0.04 -2.66

Saddle point (Å), 30.9 kcal/mol above the start
C -1.72 0.15 1.23
C -0.59 0.27 0.25
F -0.84 1.37 -0.57
C 0.82 0.49 0.79
C 1.65 0.24 -0.47
N 0.85 -0.77 -1.21
N -0.44 -0.95 -0.51
S -1.45 -1.15 -1.95
H -1.83 1.08 1.78
H -1.53 -0.66 1.92
H -2.64 -0.06 0.68
H 1.03 -0.24 1.57
H 0.94 1.49 1.18
H 2.65 -0.14 -0.26
H 1.72 1.14 -1.08
H 1.29 -1.68 -1.23
H 0.13 -0.65 -2.27

Product (Å), 20.2 kcal/mol from the start
C -1.75 0.13 1.18
C -0.60 0.25 0.22
F -0.86 1.34 -0.64
C 0.78 0.52 0.79
C 1.71 0.12 -0.37
N 0.79 -0.62 -1.30
N -0.41 -0.96 -0.53
S -1.61 -1.47 -1.70
H -1.85 1.05 1.75
H -1.57 -0.70 1.86
H -2.65 -0.06 0.61
H 0.95 -0.11 1.66
H 0.90 1.56 1.06
H 2.52 -0.54 -0.07
H 2.11 0.98 -0.91
H 1.15 -1.50 -1.66
H 0.47 -0.07 -2.10

Changing bonds at start, saddle and product (Å; atoms numbered as listed): S8–H17 1.35, 1.69, 2.54; N6–H17 2.95, 1.29, 1.03